Computed reactions, easiest found (gas phase, electronic energies; products apart; from a machine-learned potential, ±0.6 kcal/mol)

reaction, barrier, reaction energy (kcal/mol)
CN(C)C/C=C(\O)CN>>C=CC(=O)CN.CNC  29.8  16.2
CN(C)C/C=C(\O)CN>>CN(C)CCC(=O)CN  43.3  -4.8
CN(C)C/C=C(\O)CN>>C=CC(O)CN.C=NC  69.2  24.4
CN(C)C/C=C(\O)CN>>CN.CN(C)CC=C=O  99.4  25.8
COC[CH-]C#N>>[CH2-]OCCC#N  35.9  33.3
COC[CH-]C#N>>CC(C#N)C[O-]  55.1  -14.8
COC[CH-]C#N>>CO[CH-]CC#N  65.1  30.6